Loss of hydrogen cyanide, calculated (gas phase, no zero-point energy; products apart; closed-shell steps only; machine-learned potential)

(barrier, reaction energy; eV)
- C=NC1(C)N=C=C(C)O1 → C#N.Cc1cnc(C)o1: 1.36 ± 0.04, -3.13 ± 0.03
- C=NC(C=C=O)C(=C)C(C)=N → C#N.CC(=N)/C(C)=C\C=C=O: 1.74 ± 0.03, -0.22 ± 0.03
- C=CC(COC)(N=C)C(=C)F → C#N.C=C(F)/C(=C\C)COC: 1.76 ± 0.03, -0.20 ± 0.03
- C=CC(N=C)NOC → C#N.C/C=C/NOC: 1.84 ± 0.02, 0.05 ± 0.02
- C=CC(COC)(N=C)C(=C)F → C#N.C=C(F)/C(=C/C)COC: 1.93 ± 0.03, -0.23 ± 0.03
- C=C=CC(S)(Br)N=C → C#N.C=C/C=C(\S)Br: 2.03 ± 0.02, -0.53 ± 0.02
- C=NC(C=C=O)C(=C)C(C)=N → C#N.C=C(/C=C\C=O)C(C)=N: 2.13 ± 0.03, 0.01 ± 0.03
- N#C[C@H]1C=CCC[C@H]1CCl → C#N.ClCC1C=CC=CC1: 2.87 ± 0.03, 1.22 ± 0.03
- N#C[C@H]1CCC=C[C@@H]1c1ccncc1 → C#N.C1=CC(c2ccncc2)=CCC1: 3.40 ± 0.10, 1.10 ± 0.04
- C=NC=C=C(O)C#N → C#N.C=C=C(O)C#N: 3.49 ± 0.03, 0.08 ± 0.02
- N#CC1CC=CCC1 → C#N.C1=CCCC=C1: 3.62 ± 0.09, 1.25 ± 0.02
- CC1(C#N)CC=CC1 → C#N.CC1=CC=CC1: 3.64 ± 0.09, 1.07 ± 0.02